Reactions found by calculation (gas phase, electronic energies; products apart; ±0.5 kcal/mol)

reactant: CC[C:1](=C=C[OH:3])[Cl:2]
product: CC[C:1]#CC=[O:3].[ClH:2]
bonds: broken C1–Cl2, O3–H4; formed Cl2–H4
barrier: 28.7 kcal/mol
reaction energy: 8.9 kcal/mol

reactant: CCC(Cl)=[C:1]=C[OH:2]
product: CC/C(Cl)=[CH:1]\C=[O:2]
bonds: broken O2–H3; formed C1–H3
barrier: 46.0 kcal/mol
reaction energy: -24.1 kcal/mol

reactant: O[CH:4]=C=[C:3](Cl)[CH2:2][CH3:1]
product: O[CH2:4]C#[C:3]Cl.[CH2:1]=[CH2:2]
bonds: broken C1–H5, C2–C3; formed C4–H5
barrier: 65.8 kcal/mol
reaction energy: 39.1 kcal/mol

reactant: C[N:1](O)C(/N=C/Cl)=C(/OP)[SH:2]
product: C[NH+:1](O)C(/N=C/Cl)=C(/OP)[S-:2]
bonds: broken S2–H3; formed N1–H3
barrier: 7.0 kcal/mol
reaction energy: -3.5 kcal/mol